Calculated reactions, lowest barriers found (electronic energies, gas phase; products apart; closed-shell steps only)

Reactions of O=CCCc1ccncc1
→ C=Cc1ccncc1.C=O: activation energy 322 ± 3 kJ/mol, energy change 125 ± 3 kJ/mol
→ C1=N[C@H]2C=C3CC[C@H]2O[C@H]13: activation energy 345 ± 3 kJ/mol, energy change 310 ± 3 kJ/mol
→ O[C@H]1CC=C2C=CN=C[C@@H]21: activation energy 391 ± 9 kJ/mol, energy change 95 ± 3 kJ/mol
→ C1=COC2CN=CC=C2C1: activation energy 422 ± 3 kJ/mol, energy change 122 ± 3 kJ/mol
→ O=CCCC1=C=CN=CC1: activation energy 478 ± 3 kJ/mol, energy change 316 ± 3 kJ/mol

---

Reactions of C#CCC(C=O)C[Si](C)(C)C
→ C=C=C.C[Si](C)(C)CC=C=O: activation energy 284 ± 3 kJ/mol, energy change 95 ± 3 kJ/mol
→ C[Si](C)(C)CC1C=C=COC1: activation energy 308 ± 3 kJ/mol, energy change 100 ± 3 kJ/mol
→ C[Si](C)(C)CC1=COC=CC1: activation energy 351 ± 3 kJ/mol, energy change -97 ± 3 kJ/mol
→ C#CCC=C=O.C[Si](C)(C)C: activation energy 357 ± 3 kJ/mol, energy change 91 ± 3 kJ/mol
→ C#CC.C[Si](C)(C)/C=C/C=O: activation energy 435 ± 3 kJ/mol, energy change 80 ± 3 kJ/mol

---

Reactions of CC(C)CC(O)C=O
→ CC(C)C[C@H]1O[C@@H]1O: activation energy 249 ± 1 kJ/mol, energy change 73 ± 1 kJ/mol
→ CC(C)CC=O.[C-]#[O+].[H][H]: activation energy 282 ± 2 kJ/mol, energy change 115 ± 1 kJ/mol
→ CC(C)/C=C/C=O.O: activation energy 307 ± 1 kJ/mol, energy change 44 ± 1 kJ/mol
→ CC(C)C/C(O)=C\O: activation energy 314 ± 1 kJ/mol, energy change 42 ± 1 kJ/mol
→ CC(C)CC=C=O.O: activation energy 360 ± 1 kJ/mol, energy change 58 ± 1 kJ/mol
→ C=O.CC(C)CC=O: activation energy 443 ± 2 kJ/mol, energy change 93 ± 1 kJ/mol